Calculated barriers for different R in [R]C1C=CCC1 with hydrogen sulfide (addition) (electronic energies, gas phase; relative to separate molecules; lowest routes found; ±3 kJ/mol)

R = methylsulfonyl: CS(=O)(=O)C1C=CCC1.S → CS(=O)(=O)[C@@H]1CC[C@@H](S)C1

barrier, kJ/mol
C1=CC(C2CC2)CC1.S → S[C@@H]1CC[C@@H](C2CC2)C1: 186
C#CC1C=CCC1.S → C#C[C@@H]1CC[C@@H](S)C1: 186
CC(=O)OC1C=CCC1.S → CC(=O)O[C@@H]1CC[C@@H](S)C1: 188
O=CC1C=CCC1.S → O=C[C@@H]1CC[C@@H](S)C1: 188
C=C(C)C1C=CCC1.S → C=C(C)[C@@H]1CC[C@@H](S)C1: 190
FCC1C=CCC1.S → FC[C@@H]1CC[C@@H](S)C1: 191
CS(=O)(=O)C1C=CCC1.S → CS(=O)(=O)[C@@H]1CC[C@@H](S)C1: 191
S.[SiH3]C1C=CCC1 → [SiH3][C@@H]1CC[C@@H](S)C1: 192
CP(C)C1C=CCC1.S → CP(C)[C@@H]1CC[C@@H](S)C1: 193
C1=CC(c2ccccc2)CC1.S → S[C@@H]1CC[C@@H](c2ccccc2)C1: 201